Computed barriers and reaction energies (electronic energies, gas phase; relative to separate molecules; machine-learned potential, ±0.04 eV)

N#Cc1ccc(/[CH:1]=C/C=[O:2])cc1.N[OH:3] → N#Cc1ccc([CH:1](/C=C\[OH:2])[O:3]N)cc1 (addition): broken O3–H4; formed C1–O3, O2–H4; activation energy 1.03 eV, ΔE = -0.32 eV